Calculated start, saddle point and product (gas phase, electronic energies; machine-learned potential, ±0.6 kcal/mol)

CC1=C(O)CC(F)O1 → Cc1occc1O.F (loss of hydrogen fluoride)

15
reactant, positions in Å
C -0.626 -1.618 -1.409
C -0.254 -0.609 -0.397
C 0.735 0.280 -0.350
O 1.730 0.405 -1.281
C 0.690 1.021 0.951
C -0.681 0.584 1.456
F -1.603 1.568 1.149
O -1.026 -0.577 0.763
H -0.558 -2.623 -0.994
H 0.047 -1.539 -2.258
H -1.651 -1.461 -1.743
H 1.902 1.337 -1.428
H 0.720 2.106 0.855
H 1.489 0.706 1.623
H -0.766 0.396 2.521

15
transition state, 50.2 kcal/mol above the reactant
C -0.690 -1.599 -1.464
C -0.201 -0.683 -0.419
C 0.836 0.156 -0.305
O 1.809 0.311 -1.235
C 0.716 0.908 0.954
C -0.462 0.313 1.533
F -1.379 2.078 1.043
O -0.976 -0.596 0.767
H -0.742 -2.626 -1.101
H -0.002 -1.563 -2.306
H -1.680 -1.305 -1.810
H 2.265 1.138 -1.074
H -0.033 1.871 0.784
H 1.568 1.150 1.575
H -0.881 0.427 2.516

15
product, -0.9 kcal/mol relative to the reactant
C -0.691 -1.653 -1.432
C -0.209 -0.791 -0.331
C 0.849 0.050 -0.211
O 1.789 0.245 -1.177
C 0.790 0.630 1.098
C -0.315 0.090 1.679
F -1.014 2.999 0.347
O -0.926 -0.772 0.836
H -0.726 -2.698 -1.129
H -0.012 -1.558 -2.276
H -1.689 -1.357 -1.753
H 2.242 1.073 -1.012
H -0.660 2.190 0.622
H 1.482 1.320 1.549
H -0.762 0.211 2.648

Bond lengths, start to saddle to product (Å; atoms in order): C5-H13 1.09, 1.23, 2.18; C6-F7 1.38, 2.05, 3.28; F7-H13 2.40, 1.39, 0.93


COC[S+]1CC1C(F)F → C[O+]1CSC(C(F)F)C1 ([1,3] shift of a group)

18
reactant, positions in Å
C -0.772 1.149 0.964
S 0.700 1.294 -0.112
C -1.021 0.787 -0.441
C -1.772 1.720 -1.363
F -1.362 1.504 -2.623
F -3.072 1.396 -1.265
H -0.692 0.352 1.689
H -1.082 2.124 1.319
H -1.103 -0.268 -0.676
H -1.646 2.776 -1.121
C 1.556 -0.318 0.106
O 0.658 -1.241 0.583
C 1.252 -2.545 0.727
H 1.949 -0.554 -0.888
H 2.376 -0.101 0.795
H 2.076 -2.505 1.437
H 0.466 -3.189 1.103
H 1.602 -2.905 -0.240

18
transition state, 31.0 kcal/mol above the reactant
C -1.067 0.325 0.470
S 0.920 1.330 -0.421
C -0.718 0.644 -0.893
C -1.536 1.777 -1.524
F -1.021 2.038 -2.729
F -2.790 1.314 -1.672
H -1.297 -0.676 0.795
H -1.264 1.135 1.161
H -0.643 -0.193 -1.581
H -1.557 2.691 -0.929
C 1.653 -0.207 0.115
O 0.878 -0.632 1.217
C 1.032 -2.034 1.507
H 1.643 -0.945 -0.689
H 2.681 0.026 0.403
H 2.061 -2.239 1.796
H 0.370 -2.248 2.338
H 0.763 -2.631 0.635

18
product, -0.9 kcal/mol relative to the reactant
C -0.687 -0.013 0.381
S 1.244 1.340 -0.832
C -0.409 0.613 -0.975
C -1.445 1.682 -1.284
F -1.240 2.147 -2.524
F -2.661 1.093 -1.235
H -1.304 -0.904 0.321
H -1.083 0.696 1.100
H -0.436 -0.127 -1.776
H -1.429 2.516 -0.580
C 1.755 -0.131 0.005
O 0.631 -0.437 0.947
C 0.664 -1.791 1.518
H 1.850 -0.998 -0.646
H 2.637 0.025 0.617
H 1.650 -1.913 1.948
H -0.100 -1.812 2.285
H 0.471 -2.512 0.727

Changing bonds at start, saddle and product (Å; atoms numbered as listed): C1-S2 1.83, 2.40, 2.65; C1-O12 2.81, 2.29, 1.50